Easiest reactions found, calculated (electronic energies, gas phase; products apart; closed-shell steps only; from a machine-learned potential)

{
  "reactant": "CNC(OC)ONC(=O)[SiH3]",
  "reactions_ev": [
    {
      "product": "CNC(OC)ON[SiH3].[C-]#[O+]",
      "barrier": 1.83,
      "reaction_energy": -0.04,
      "error": 0.03,
      "type": "loss of carbon monoxide"
    },
    {
      "product": "CNC(OC)O/N=C(/O)[SiH3]",
      "barrier": 2.01,
      "reaction_energy": 0.13,
      "error": 0.03,
      "type": "[1,3] hydrogen shift"
    },
    {
      "product": "CNC(=O)OC.N=C(O)[SiH3]",
      "barrier": 2.46,
      "reaction_energy": -2.12,
      "error": 0.04
    }
  ]
}

* * *

{
  "reactant": "CC1CNC(N)=C1C#N",
  "reactions_ev": [
    {
      "product": "CC1CNC(=N)C1=C=N",
      "barrier": 2.26,
      "reaction_energy": 0.97,
      "error": 0.03,
      "type": "[1,5] hydrogen shift"
    },
    {
      "product": "CC1C[NH2+]C(=N)[C-]1C#N",
      "barrier": 2.52,
      "reaction_energy": 1.44,
      "error": 0.03,
      "type": "[1,3] hydrogen shift"
    },
    {
      "product": "CC(C)=C(C#N)C(=N)N",
      "barrier": 3.22,
      "reaction_energy": 0.25,
      "error": 0.03
    },
    {
      "product": "C=C(C)C(C#N)C(=N)N",
      "barrier": 3.25,
      "reaction_energy": 0.48,
      "error": 0.03
    },
    {
      "product": "C.N#CC1=CCN=C1N",
      "barrier": 3.38,
      "reaction_energy": 0.54,
      "error": 0.03,
      "type": "loss of methane"
    }
  ]
}

* * *

{
  "reactant": "C/N=C1/C(=S)C1Br",
  "reactions_ev": [
    {
      "product": "C/N=C1\\S\\C1=C/Br",
      "barrier": 0.36,
      "reaction_energy": -0.93,
      "error": 0.02,
      "type": "[1,3] shift of a group"
    },
    {
      "product": "C/N=C(\\Br)C=C=S",
      "barrier": 1.1,
      "reaction_energy": -1.6,
      "error": 0.02
    },
    {
      "product": "C=NC(=C=S)CBr",
      "barrier": 1.61,
      "reaction_energy": -1.13,
      "error": 0.02
    },
    {
      "product": "Br.C=NC1=CC1=S",
      "barrier": 2.08,
      "reaction_energy": 0.39,
      "error": 0.09,
      "type": "loss of hydrogen bromide"
    }
  ]
}

* * *

{
  "reactant": "N[C@@]1(Cl)C(=O)[C@H](Cl)[C@@H]1O",
  "reactions_ev": [
    {
      "product": "Cl.N=C1C(=O)[C@H](Cl)[C@@H]1O",
      "barrier": 1.3,
      "reaction_energy": 0.88,
      "error": 0.03,
      "type": "loss of hydrogen chloride"
    },
    {
      "product": "NC(Cl)(C=O)/C(O)=C/Cl",
      "barrier": 1.52,
      "reaction_energy": -0.14,
      "error": 0.03
    },
    {
      "product": "N/C(Cl)=C(/O)C(Cl)C=O",
      "barrier": 1.6,
      "reaction_energy": -0.08,
      "error": 0.03
    },
    {
      "product": "N/C(Cl)=C/O.O=C=CCl",
      "barrier": 2.06,
      "reaction_energy": 1.4,
      "error": 0.03,
      "type": "retro-[2+2] cycloaddition"
    },
    {
      "product": "NC(Cl)=C=O.O/C=C\\Cl",
      "barrier": 2.08,
      "reaction_energy": 1.48,
      "error": 0.03,
      "type": "retro-[2+2] cycloaddition"
    }
  ]
}

* * *

{
  "reactant": "C=C[C@@H]1C(=S)[C@H]1C",
  "reactions_ev": [
    {
      "product": "C/C=C1\\C=CCS1",
      "barrier": 0.81,
      "reaction_energy": -1.68,
      "error": 0.02,
      "type": "[3,3] sigmatropic shift"
    }
  ]
}

* * *

{
  "reactant": "O=CC(O)=C=S",
  "reactions_ev": [
    {
      "product": "O=C=C(O)C=S",
      "barrier": 1.61,
      "reaction_energy": -0.09,
      "error": 0.02,
      "type": "[1,3] hydrogen shift"
    },
    {
      "product": "O=CC([O-])=C=[SH+]",
      "barrier": 2.59,
      "reaction_energy": 1.63,
      "error": 0.09,
      "type": "[1,4] hydrogen shift"
    },
    {
      "product": "O=CC(=O)C=S",
      "barrier": 3.1,
      "reaction_energy": -0.01,
      "error": 0.09,
      "type": "[1,3] hydrogen shift"
    }
  ]
}